Computed activation energies (gas phase, electronic energies; closed-shell steps only)

Reactant: CO[C@@H]1CC[C@@H](Oc2ccccc2)C1=O
Product: COC1CCC(=O)C1=O.c1ccccc1
Barrier: 103.7 ± 0.6 kcal/mol

---

Reactant: C=CC[C@@H]1CC[C@@H](C#N)C1=O
Product: C[C@H]1CC2=C(O1)[C@H](C#N)CC2
Barrier: 68.4 ± 0.8 kcal/mol

Reactant: C=CC[C@@H]1CC[C@@H](C#N)C1=O
Product: C=CCC1CCC(C#N)=C1O
Barrier: 73.0 ± 0.8 kcal/mol

Reactant: C=CC[C@@H]1CC[C@@H](C#N)C1=O
Product: C=C/C=C/CCC(C#N)C=O
Barrier: 74.2 ± 0.8 kcal/mol

Reactant: C=CC[C@@H]1CC[C@@H](C#N)C1=O
Product: C=CCCCCC(=C=O)C#N
Barrier: 80.4 ± 0.8 kcal/mol

Reactant: C=CC[C@@H]1CC[C@@H](C#N)C1=O
Product: C=CCC(=C=O)CCC=C=N
Barrier: 83.0 ± 0.8 kcal/mol

Reactant: C=CC[C@@H]1CC[C@@H](C#N)C1=O
Product: C=CCC(C=O)C/C=C\C#N
Barrier: 86.6 ± 0.8 kcal/mol

Reactant: C=CC[C@@H]1CC[C@@H](C#N)C1=O
Product: C=CC/C=C/CC(C#N)C=O
Barrier: 89.5 ± 0.8 kcal/mol

Reactant: C=CC[C@@H]1CC[C@@H](C#N)C1=O
Product: N#C[C@@H]1C[C@H]2CCC[C@H]2C1=O
Barrier: 101.5 ± 0.8 kcal/mol

---

Reactant: O=C1[C@@H](CCl)CC[C@@H]1S
Product: C=C1CCC(S)C1=O.Cl
Barrier: 60.0 ± 0.6 kcal/mol

Reactant: O=C1[C@@H](CCl)CC[C@@H]1S
Product: O=C1SC1CCCCCl
Barrier: 67.7 ± 0.6 kcal/mol

Reactant: O=C1[C@@H](CCl)CC[C@@H]1S
Product: OC1=C(CCl)CCC1S
Barrier: 78.8 ± 0.6 kcal/mol

Reactant: O=C1[C@@H](CCl)CC[C@@H]1S
Product: O[C@]12[C@H](CC[C@@H]1S)[C@@H]2Cl
Barrier: 82.3 ± 2.1 kcal/mol

---

Reactant: O=C1[C@@H](CCl)CC[C@H]1c1ccco1
Product: C=C1CCC(c2ccco2)C1=O.Cl
Barrier: 60.6 ± 0.9 kcal/mol

Reactant: O=C1[C@@H](CCl)CC[C@H]1c1ccco1
Product: ClC[C@H]1CCC2=C1O[C@@H]1C=CO[C@H]21
Barrier: 66.4 ± 0.9 kcal/mol

Reactant: O=C1[C@@H](CCl)CC[C@H]1c1ccco1
Product: OC1=C(c2ccco2)CCC1CCl
Barrier: 76.2 ± 0.9 kcal/mol

Reactant: O=C1[C@@H](CCl)CC[C@H]1c1ccco1
Product: O=C[C@]1(CCl)CC[C@H]1c1ccco1
Barrier: 79.1 ± 0.9 kcal/mol

Reactant: O=C1[C@@H](CCl)CC[C@H]1c1ccco1
Product: O=C1/C(=C2\C=CCO2)CCC1CCl
Barrier: 85.1 ± 0.9 kcal/mol

Reactant: O=C1[C@@H](CCl)CC[C@H]1c1ccco1
Product: C=C=CC(=O)[C@@H]1CC[C@H](CCl)C1=O
Barrier: 90.5 ± 0.9 kcal/mol

---

Reactant: CC[C@@H]1CC[C@H](OC(F)(F)F)C1=O
Product: C=C.OC1=CCCC1OC(F)(F)F
Barrier: 59.1 ± 0.9 kcal/mol

Reactant: CC[C@@H]1CC[C@H](OC(F)(F)F)C1=O
Product: CCC1CC=CC1=O.OC(F)(F)F
Barrier: 61.9 ± 0.9 kcal/mol

Reactant: CC[C@@H]1CC[C@H](OC(F)(F)F)C1=O
Product: CC[C@@H]1CC[C@H]2O[C@@]12F.O=C(F)F
Barrier: 72.4 ± 0.9 kcal/mol

Reactant: CC[C@@H]1CC[C@H](OC(F)(F)F)C1=O
Product: CCC1=C(O)C(OC(F)(F)F)CC1
Barrier: 76.5 ± 0.9 kcal/mol

Reactant: CC[C@@H]1CC[C@H](OC(F)(F)F)C1=O
Product: C=CC(OC(F)(F)F)/C(O)=C/CC
Barrier: 91.0 ± 2.2 kcal/mol

---

Reactant: O=C1CCCC1[N+](=O)[O-]
Product: O=C1CCCC=[N+]([O-])O1
Barrier: 45.7 ± 0.6 kcal/mol

Reactant: O=C1CCCC1[N+](=O)[O-]
Product: O=C1C=CCC1.O=NO
Barrier: 47.4 ± 0.6 kcal/mol

Reactant: O=C1CCCC1[N+](=O)[O-]
Product: O=C=CCC/C=[N+](/[O-])O
Barrier: 55.1 ± 0.7 kcal/mol

Reactant: O=C1CCCC1[N+](=O)[O-]
Product: O=C1CCC/C1=[N+](\[O-])O
Barrier: 56.6 ± 0.6 kcal/mol

Reactant: O=C1CCCC1[N+](=O)[O-]
Product: O=NOC1CCCC1=O
Barrier: 60.8 ± 0.6 kcal/mol

Reactant: O=C1CCCC1[N+](=O)[O-]
Product: O=C1C=[N+]([O-])OCCC1
Barrier: 85.2 ± 0.6 kcal/mol